Computed reactions, easiest found (electronic energies, gas phase; products apart; closed-shell steps only; ±2 kJ/mol)

Reactions of O=C=NOC(=O)O
  O=C=NO.O=C=O   activation energy 180 kJ/mol   energy change -21 kJ/mol